Easiest reactions found, calculated (gas phase, no zero-point energy; reactants and products apart)

Start: C/C(Cl)=C/CF.CSC1=CNC1
- CSC1=CN[C@@H]1[C@](C)(Cl)CCF: Ea = 32.4 ± 0.8 kcal/mol   ΔE -29.5 ± 0.8 kcal/mol


Start: O[C@@H](Cl)C1=C=NCC[C@@H]1S
- Cl.O=CC1=C=NCCC1S: Ea = 22.8 ± 0.7 kcal/mol   ΔE 4.1 ± 0.7 kcal/mol
- C=CS.C=NC#CC(O)Cl: Ea = 50.5 ± 0.7 kcal/mol   ΔE 31.4 ± 0.7 kcal/mol


Start: C=C(O)/C(F)=C\O
- C/C(O)=C(/F)C=O: Ea = 24.0 ± 0.5 kcal/mol   ΔE -11.1 ± 0.5 kcal/mol
- O=C1C[C@@H](O)[C@@H]1F: Ea = 83.7 ± 2.1 kcal/mol   ΔE -0.8 ± 0.5 kcal/mol


Start: C=C(NO)C(S)C#CF
- C[C@@]1(NO)S[C@@H]1C#CF: Ea = 36.2 ± 0.6 kcal/mol   ΔE -6.1 ± 0.6 kcal/mol
- C/C(=N/O)C(S)C#CF: Ea = 57.4 ± 0.6 kcal/mol   ΔE -15.1 ± 0.6 kcal/mol